Addition, calculated (electronic energies, gas phase; relative to separate molecules; closed-shell steps only; from a machine-learned potential)

(barrier, reaction energy; kcal/mol)
- B.C#C/C=C\C → BC(C)CC#C: -6.5 ± 0.4, -28.4 ± 0.4
- C=C(C)CC#N.O=CO → CC(C)(CC#N)OC=O: 32.3 ± 0.6, -17.0 ± 0.6
- C/C=C\C.O=CO → CCC(C)OC=O: 34.1 ± 0.3, -18.1 ± 0.3
- C#N.C=C/C=C\CF → C=CC(C=N)/C=C/F: 39.4 ± 0.6, -5.3 ± 0.6
- C=C/C=C\S.S → SC/C=C\CS: 40.2 ± 0.4, -15.5 ± 0.4
- C/C=C/CC.CN=[N+]=[N-] → C/C=C/C(C)/[N+]([NH-])=N/C: 43.2 ± 0.6, 1.0 ± 0.6
- C=C(C)NC(C)=O.N → CC(=O)NC(C)(C)N: 51.3 ± 0.6, -19.1 ± 0.6
- C=C/C=C/NC(C)=O.[SiH4] → C/C=C/C([SiH3])NC(C)=O: 52.5 ± 2.1, -24.2 ± 0.6
- C=CC=C.S → C=CCCS: 52.7 ± 0.4, -17.4 ± 0.3
- C=C/C=C/CC#N.CCO → C=C/C=C/CC(=N)OCC: 52.8 ± 0.7, -13.3 ± 0.7
- C=C/C=C\Cl.[SiH4] → [SiH3]CC/C=C\Cl: 55.3 ± 0.5, -26.8 ± 0.4
- BO.C=C/C=C/P(C)C → BOCC/C=C/P(C)C: 57.8 ± 0.6, -10.4 ± 0.6
- C=C/C=C\OC.CS → COC/C=C\CCS: 59.0 ± 2.1, -17.6 ± 0.6
- C=C(C)c1ccco1.O → C=C(C)[C@@H]1C=C[C@@H](O)O1: 66.6 ± 0.4, 6.4 ± 0.4
- C=C/C=C/C1CC1.O → C/C=C/C(O)C1CC1: 75.2 ± 0.4, -9.5 ± 0.3